Calculated barriers (electronic energies, gas phase; relative to separate molecules; closed-shell steps only; machine-learned potential)

COC/C=C/NC(C)=O
- C=CCNC(C)=O.C=O: barrier 2.20 ± 0.03 eV
- COCC/C=N/C(C)=O: barrier 3.26 ± 0.03 eV
- C=C=CNC(C)=O.CO: barrier 3.33 ± 0.03 eV
- C=C=O.COC/C=C/N: barrier 3.54 ± 0.03 eV
- C.COC/C=C/N=C=O: barrier 3.80 ± 0.03 eV

* * *

C=CC(=C)OC.CCC(C)=O
- C=C(CCOC(=C)CC)OC: barrier 2.01 ± 0.02 eV
- CO/C(C)=C/CC(C)C(C)=O: barrier 2.12 ± 0.09 eV
- C=CC(C)(CCC(C)=O)OC: barrier 2.55 ± 0.09 eV
- C=C(OC)C(CCC)C(C)=O: barrier 3.52 ± 0.02 eV

* * *

CC(=O)c1ccc(Cl)cc1.NO
- CC(O)(ON)c1ccc(Cl)cc1: barrier 1.61 ± 0.04 eV
- CC(=O)C1=CCC(Cl)(NO)C=C1: barrier 2.69 ± 0.04 eV
- CC(=O)C1=C[C@@H](NO)[C@H](Cl)C=C1: barrier 2.98 ± 0.04 eV

* * *

C[C@@]1(F)CC2=CN[C@H]21
- CC1(F)C=C(C=N)C1: barrier 0.94 ± 0.02 eV
- C=C(F)CC1=CNC1: barrier 2.33 ± 0.02 eV
- C[C@@]1(F)C[C@]12C=NC2: barrier 2.51 ± 0.02 eV
- C=C1CC2=CNC12.F: barrier 2.95 ± 0.02 eV

* * *

C=CCc1ccc(Cl)cc1
- Clc1ccc(C2CC2)cc1: barrier 2.93 ± 0.03 eV
- C=C[C@@H]1[C@@H]2C=CC(Cl)=C[C@H]12: barrier 3.33 ± 0.09 eV
- C#C.C=C1C=CC(Cl)=CC1: barrier 3.88 ± 0.03 eV
- C=C/C=C1/C=CC(Cl)=CC1: barrier 4.13 ± 0.03 eV
- C=CCC1C=C=CC=C1Cl: barrier 4.44 ± 0.03 eV

* * *

COC(=O)/C=C/CB(O)O
- C=CC=C=O.COB(O)O: barrier 2.76 ± 0.03 eV
- CO/C(O)=C/C=C\B(O)O: barrier 3.46 ± 0.03 eV
- COC(O)=C=CCB(O)O: barrier 3.50 ± 0.03 eV
- COC(=O)C1CCB(O)O1: barrier 3.64 ± 0.03 eV